Isomers, calculated energies in kcal/mol (gas phase, no zero-point energy; best shapes found; ±0.7 kcal/mol)

isomer,energy
C=C(Br)C#CC(=N)C(Br)OC,0.0
COC(Br)CC(Br)=C=C=C=N,10.7
COC(Br)C1=C=C=C(Br)CN1,39.0

---

isomer,energy
Cc1ccc(/C=C/Br)cc1,0.0
CC1=C[C@H]2C(=C[C@@H]2Br)C=C1,39.3
CC1C=CC(=C=CBr)C=C1,42.1